Calculated reactions, lowest barriers found (gas phase, no zero-point energy; relative to separate molecules; machine-learned potential, ±0.8 kcal/mol)

Start: C#CCOC.CN=C=NOC

| product | barrier (kcal/mol) | reaction energy (kcal/mol) |
|---|---|---|
| C=N/C(=N/OC)C(=C)COC | 32.1 | -48.7 |